Computed reactant, transition state and product (electronic energies, gas phase; ±1.3 kcal/mol)

O=C(COc1ccccc1)C1CO1 → O=CCC(=O)COc1ccccc1

Start (Å)
C 0.658 2.302 -0.714
C 0.402 0.950 -0.084
O 0.603 2.515 -1.898
C 1.017 3.398 0.240
C 0.098 3.756 1.329
O 1.280 3.006 1.590
O -0.069 0.077 -1.067
C -0.307 -1.210 -0.679
C -0.774 -2.059 -1.684
C -1.047 -3.383 -1.393
C -0.859 -3.880 -0.103
C -0.394 -3.030 0.888
C -0.115 -1.690 0.612
H 1.345 0.608 0.357
H -0.311 1.057 0.741
H 1.668 4.161 -0.168
H -0.830 3.209 1.442
H 0.106 4.772 1.696
H -0.912 -1.656 -2.676
H -1.409 -4.035 -2.176
H -1.073 -4.914 0.120
H -0.243 -3.400 1.892
H 0.245 -1.051 1.402

Saddle point (Å), 57 kcal/mol above the start
C 0.634 2.342 -0.758
C 0.423 0.982 -0.120
O 0.830 2.468 -1.958
C 0.537 3.533 0.066
C 0.216 3.523 1.511
O 0.847 2.496 2.137
O 0.004 0.093 -1.118
C -0.232 -1.193 -0.729
C -0.640 -2.058 -1.746
C -0.911 -3.384 -1.453
C -0.780 -3.862 -0.149
C -0.373 -2.997 0.852
C -0.095 -1.657 0.575
H 1.364 0.659 0.335
H -0.315 1.058 0.685
H 0.791 4.458 -0.435
H -0.869 3.579 1.696
H 0.648 4.440 1.952
H -0.735 -1.668 -2.748
H -1.227 -4.048 -2.245
H -0.994 -4.897 0.076
H -0.265 -3.354 1.867
H 0.222 -1.005 1.374

Product (Å), -21 kcal/mol from the start
C 0.480 2.331 -0.678
C 0.119 1.009 -0.034
O 0.756 2.430 -1.847
C 0.466 3.558 0.216
C 1.253 3.472 1.501
O 1.647 2.451 2.007
O -0.250 0.106 -1.038
C -0.433 -1.192 -0.662
C -0.750 -2.073 -1.697
C -0.953 -3.414 -1.421
C -0.847 -3.893 -0.116
C -0.533 -3.011 0.906
C -0.324 -1.657 0.645
H 0.995 0.672 0.526
H -0.690 1.160 0.691
H 0.815 4.411 -0.365
H -0.569 3.772 0.502
H 1.446 4.444 1.985
H -0.825 -1.683 -2.701
H -1.193 -4.091 -2.229
H -1.005 -4.940 0.094
H -0.445 -3.368 1.922
H -0.080 -0.991 1.459

Changing bonds at start, saddle and product (Å; atoms numbered as listed): C4-O6 1.43, 2.34, 2.41; C5-H17 1.08, 1.10, 2.10; C4-H17 2.21, 2.15, 1.10